Computed reactions, easiest found (electronic energies, gas phase; reactants and products apart; closed-shell steps only; ±2 kJ/mol)

reaction, barrier, reaction energy (kJ/mol)
C#N.CC(=O)C1CS1>>C=C(OC=N)C1CS1  167  +23
C#N.CC(=O)C1CS1>>C/C(OC=N)=C1/CS1  195  +49
C#N.CC(=O)C1CS1>>C=NOC(=C)C1CS1  271  +170
C#N.CC(=O)C1CS1>>C1CS1.CC(=O)C#N  337  +20
C#N.C1CS1>>N=CC1CS1  385  -44